Isomers by computed energy, kJ/mol (electronic energies, gas phase; best shapes found; machine-learned potential, ±3 kJ/mol)

| isomer | energy |
|---|---|
| C[C@]1(CO)C[SiH2]N=C(O)[C@@H]1O | 0 |
| CC1(CO)C[SiH2]NC(O)=C1O | 42 |
| CC1(CO)C[SiH2][NH2+]C([O-])=C1O | 143 |

| isomer | energy |
|---|---|
| C[C@H]1SN[C@@](C)(C=S)S1 | 0 |
| C=C(C=S)SC(C)SN | 62 |
| CC1S[NH2+]C/C(=C\[S-])S1 | 111 |

| isomer | energy |
|---|---|
| CC1N=C(O)CO1 | 0 |
| COC(C)N=C=O | 7 |
| CO/C(C)=N/C=O | 19 |

| isomer | energy |
|---|---|
| CC(=S)C#CC(=N)CO | 0 |
| C=C(C#CC=N)SCO | 43 |
| CC(=C=C=C=N)SCO | 77 |
| CC1=C(C(=C=N)CO)S1 | 92 |
| CC(=C=C1C=N1)SCO | 177 |